Computed activation energies (electronic energies, gas phase; closed-shell steps only)

# CC(=O)C/C=C/C(=O)O
- C/C(O)=C\C=C\C(=O)O: barrier 61.3 ± 0.4 kcal/mol  ([1,3] hydrogen shift)
- C=C=O.C=CCC(=O)O: barrier 67.4 ± 0.4 kcal/mol  (loss of ketene)
- C=CCC(C)=O.O=C=O: barrier 71.7 ± 0.4 kcal/mol  (loss of carbon dioxide)
- C[C@H]1C=C[C@H](C(=O)O)O1: barrier 72.7 ± 2.0 kcal/mol
- CC(=O)CC=C=C(O)O: barrier 76.5 ± 0.4 kcal/mol  ([1,3] hydrogen shift)
- CC(=O)CC=C=C=O.O: barrier 84.1 ± 0.4 kcal/mol  (loss of water)
- CC(=O)/C=C/C=C=O.O: barrier 95.1 ± 0.4 kcal/mol  (loss of water)
- CC(=O)/C=C\C=C=O.O: barrier 96.7 ± 0.4 kcal/mol  (loss of water)

---

# C#C/C=C\C(=O)O
- OC1=CC=C=CO1: barrier 36.0 ± 0.3 kcal/mol  (ring closure (ring of 6))
- C=C=CC1OC1=O: barrier 58.4 ± 0.3 kcal/mol
- C=C1C=CC(=O)O1: barrier 60.9 ± 0.4 kcal/mol
- O=C=CC=C=CO: barrier 64.8 ± 0.3 kcal/mol  ([1,5] shift of a group)
- C#CC=C=C(O)O: barrier 75.5 ± 0.3 kcal/mol  ([1,3] hydrogen shift)